Lowest calculated barriers found (electronic energies, gas phase; relative to separate molecules; products apart, ions in contact; closed-shell steps only; machine-learned potential)

C=C1CCC=C1/C=C(/C)O

| product | barrier (kJ/mol) | reaction energy (kJ/mol) |
|---|---|---|
| C=C1CCC/C1=C\C(C)=O | 109 ± 2 | -22 ± 2 |

BrC1=CCN1.FC1CC=NO1

| product | barrier (kJ/mol) | reaction energy (kJ/mol) |
|---|---|---|
| F[C@@H]1C[C@@H]([C@@H]2CN=C2Br)NO1 | 99 ± 3 | -102 ± 3 |
| F[C@@H]1C[C@H]([C@@]2(Br)C=CN2)NO1 | 160 ± 3 | -59 ± 3 |
| [O-][C@@H](F)C/C=N/[C@@H]1C[NH+]=C1Br | 161 ± 9 | +122 ± 9 |
| F[C@@H]1CCN([C@H]2CN=C2Br)O1 | 170 ± 3 | -73 ± 3 |

N=CCC/C=C\NC=O

| product | barrier (kJ/mol) | reaction energy (kJ/mol) |
|---|---|---|
| O=C/N=C/C1CCCN1 | 278 ± 9 | +30 ± 3 |

BC(C)NC

| product | barrier (kJ/mol) | reaction energy (kJ/mol) |
|---|---|---|
| [BH3-]C/C=[NH+]/C | 87 ± 1 | +36 ± 1 |
| CC1BCN1.[H][H] | 177 ± 2 | +130 ± 2 |

C=CC1C[O+]1C(C)(C)C

| product | barrier (kJ/mol) | reaction energy (kJ/mol) |
|---|---|---|
| C=CC/C=[O+]/C(C)(C)C | 145 ± 2 | -88 ± 2 |
| C=CC1C[O+]1CC(C)C | 153 ± 2 | +29 ± 2 |

C=C(C)OC(C)Br

| product | barrier (kJ/mol) | reaction energy (kJ/mol) |
|---|---|---|
| Br.C=COC(=C)C | 175 ± 2 | +100 ± 2 |
| C=CBr.CC(C)=O | 225 ± 2 | +44 ± 2 |
| C[C@@H]1C[C@@](C)(Br)O1 | 253 ± 2 | -1 ± 2 |
| C=C(C)Br.CC=O | 268 ± 2 | +54 ± 2 |
| C=C(C)OCCBr | 294 ± 2 | +15 ± 2 |
| C=C(C)O.C=CBr | 307 ± 2 | +90 ± 2 |

C#CSC(C)F.C/C=N\C=C=S

| product | barrier (kJ/mol) | reaction energy (kJ/mol) |
|---|---|---|
| C[C@@H](C=C=[S+][C@@H](C)F)[N-]C=C=S | 100 ± 9 | +62 ± 9 |

C=CC(C)C(=C)N

| product | barrier (kJ/mol) | reaction energy (kJ/mol) |
|---|---|---|
| C[C@@H]1C(=N)C[C@@H]1C | 242 ± 2 | -3 ± 2 |
| C[C@@H]1CC(=N)[C@H]1C | 247 ± 2 | -6 ± 2 |
| C=CC(C)C(C)=N | 270 ± 2 | -14 ± 2 |
| CC1CCCC1=N | 288 ± 9 | -84 ± 2 |
| CC1=CCCC1N | 306 ± 2 | -59 ± 2 |

CC(=[OH+])/C(CC(F)(F)F)=N\O

| product | barrier (kJ/mol) | reaction energy (kJ/mol) |
|---|---|---|
| CC#[O+].N#CCC(F)(F)F.O | 129 ± 3 | -154 ± 3 |
| CC(=[OH+])C(CC(F)(F)F)N=O | 304 ± 3 | +91 ± 3 |
| CC(=[OH+])/C(C=C(F)F)=N\O.F | 309 ± 3 | +95 ± 3 |

C#CN(O)C(CC)SN(C)N

| product | barrier (kJ/mol) | reaction energy (kJ/mol) |
|---|---|---|
| CCC(N=C=CO)SN(C)N | 209 ± 9 | -173 ± 3 |
| C=C=[N+]([O-])C(CC)SN(C)N | 246 ± 3 | +16 ± 3 |
| C#CN(CC)C(O)SN(C)N | 334 ± 9 | -137 ± 3 |

C/N=C1/N[SiH](C)CPC1=O

| product | barrier (kJ/mol) | reaction energy (kJ/mol) |
|---|---|---|
| CNC1=N[SiH](C)CPC1=O | 168 ± 3 | -34 ± 3 |

CCC(C)SSC

| product | barrier (kJ/mol) | reaction energy (kJ/mol) |
|---|---|---|
| C=CCC.CSS | 299 ± 2 | +114 ± 2 |
| C/C=C/C.CSS | 299 ± 2 | +104 ± 2 |
| CCC(C)=S.CS | 306 ± 9 | +103 ± 2 |
| CCC(C)SCS | 385 ± 9 | +34 ± 2 |